Partners for O=C(O)CO: lowest calculated barriers found (gas phase, electronic energies; reactants and products apart; closed-shell steps only)

N,N-dimethylvinylamine: CC(OC(=O)CO)N(C)C, barrier 5.9 ± 0.7 kcal/mol, ΔE -17.8 ± 0.7 kcal/mol
acetic acid: CC(O)(O)OC(=O)CO, barrier 13.2 ± 0.4 kcal/mol, ΔE +4.1 ± 0.4 kcal/mol
formic acid: O=C(CO)OC(O)O, barrier 13.8 ± 0.3 kcal/mol, ΔE +0.2 ± 0.3 kcal/mol
phosphaethene: CPOC(=O)CO, barrier 13.9 ± 0.5 kcal/mol, ΔE -33.3 ± 0.5 kcal/mol
hydroxyborane: OCC1(O)O[BH2-][OH+]1, barrier 17.7 ± 0.5 kcal/mol, ΔE +11.9 ± 0.5 kcal/mol
2-methoxybutadiene: C=CC(C)(OC)OC(=O)CO, barrier 21.5 ± 0.5 kcal/mol, ΔE -8.5 ± 0.4 kcal/mol
methyl vinyl ether: COC(C)OC(=O)CO, barrier 28.3 ± 0.4 kcal/mol, ΔE -19.8 ± 0.4 kcal/mol
cyclopentadiene: O=C(CO)OC1C=CCC1, barrier 30.4 ± 0.4 kcal/mol, ΔE -12.3 ± 0.4 kcal/mol
pyrrole: O=C(CO)OC1C=CCN1, barrier 31.8 ± 0.7 kcal/mol, ΔE +8.5 ± 0.7 kcal/mol
phenol: O=C1C=CC=CC1C(O)(O)CO, barrier 34.2 ± 0.5 kcal/mol, ΔE +14.7 ± 0.5 kcal/mol
isoprene: CC1=CCOC(O)(CO)C1, barrier 35.8 ± 0.4 kcal/mol, ΔE -10.4 ± 0.4 kcal/mol
hydrogen fluoride: OCC(O)(O)F, barrier 36.1 ± 0.4 kcal/mol, ΔE +0.1 ± 0.4 kcal/mol
aniline: NC1(OC(=O)CO)C=CC=CC1, barrier 36.5 ± 0.9 kcal/mol, ΔE +17.7 ± 0.8 kcal/mol
water: OCC(O)(O)O, barrier 42.2 ± 0.2 kcal/mol, ΔE +0.5 ± 0.2 kcal/mol
1-methoxybutadiene: CO[C@H]1C=CCO[C@]1(O)CO, barrier 44.0 ± 0.4 kcal/mol, ΔE -3.8 ± 0.4 kcal/mol
methyl hydroperoxide: COOC(=O)CO.O, barrier 45.0 ± 0.3 kcal/mol, ΔE -0.1 ± 0.3 kcal/mol